Isomers by computed energy, kJ/mol (gas phase, electronic energies; best shapes found; machine-learned potential, ±3 kJ/mol)

| isomer | energy |
|---|---|
| C[C@H]1CCC(=N)[C@@]1(C)N | 0 |
| C=C1CC[C@H](N)[C@]1(C)N | 35 |
| C=C(C)C(C)(N)C(=C)N | 85 |
| C=C1C[C@](C)(N)[C@]1(C)N | 106 |

| isomer | energy |
|---|---|
| CC(N)(N)C1OC=CC1=S | 0 |
| CC(N)(N)CC(=S)C=C=O | 19 |
| CC(N)(N)C1S/C1=C/C=O | 60 |
| CC(N)(N)C1=C(/C=C\O)S1 | 172 |
| CC(N)(N)C1SC1=C=CO | 176 |

| isomer | energy |
|---|---|
| CC1=C(C)SC(C)C1 | 0 |
| CC/C=C(/C)C(C)=S | 81 |
| C=CCC(C)C(C)=S | 90 |
| CC(=S)[C@]1(C)C[C@H]1C | 98 |

| isomer | energy |
|---|---|
| CCC(C)P1CCC(=O)O1 | 0 |
| C[C@H]1C(=O)CCP(O)[C@H]1C | 12 |
| C[C@H]1[C@@H](C)[C@]2(O)CCP1O2 | 22 |
| C[C@H]1[C@@H](C)[C@@]2(O)CCP1O2 | 24 |
| CC1=C(O)CCP(O)C1C | 57 |
| C[C@H]1C(O)=CCP(O)[C@H]1C | 61 |
| C=CP(O)CC/C(O)=C/C | 148 |

| isomer | energy |
|---|---|
| CSC1=C(C)OC(Cl)CC1 | 0 |
| C=C1C[C@@H](Cl)O[C@]1(C)SC | 27 |
| C#C[C@](C)(O[C@@H](C)Cl)SC | 170 |

| isomer | energy |
|---|---|
| NC(=O)/N=C\CC=O | 0 |
| C=CO/C(N)=N\C=O | 73 |
| NC1=N[C@H]2C[C@@H](O1)O2 | 79 |